[1,3] hydrogen shift, calculated (electronic energies, gas phase; closed-shell steps only)

(barrier, reaction energy; kcal/mol)
Nc1ccc(CCCO)cc1>>N=C1C=CC(CCCO)=CC1  83 ± 1  27 ± 1
[BH3-]/[O+]=C(/C)OC(=O)CS>>[BH3-]/[O+]=C(/C)O/C(O)=C/S  77 ± 1  17 ± 1
C=C1CC=CC1F>>CC1=CC=CC1F  105 ± 2  -2 ± 1
COC1=C=C(Cl)PCC1>>COC1=CC(Cl)=PCC1  65 ± 2  -30 ± 1
O=[N+]([O-])C(CO)CCCl>>[O-]/[N+](O)=C(/CO)CCCl  69 ± 1  11 ± 1
O=C1CN[C@@H]2CS[C@H]12>>OC1=CN[C@@H]2CS[C@H]12  76 ± 1  9 ± 1
CO/C(C)=C\C(C)=S>>COC(C)=C=C(C)S  61 ± 1  17 ± 1
CC(=O)CC(CO)CO>>C/C(O)=C/C(CO)CO  72 ± 1  11 ± 1
O=C1COC2=CC12F>>OC1=COC2=CC12F  77 ± 1  8 ± 1
COc1ccc(/C=[NH+]/C(C)=O)cc1>>COc1ccc(/C=N/C(C)=[OH+])cc1  42 ± 1  11 ± 1
CC(=S)C1CNO1>>C/C(S)=C1/CNO1  56 ± 1  -2 ± 1
CC1C(=N)CC=C1N>>CC1=C(N)CC=C1N  74 ± 1  0 ± 1
CS(=O)(=O)C(CO)CC=O>>CS(=O)(O)=C(CO)CC=O  68 ± 1  45 ± 1
C/N=C1/NC=NCN1C>>CNC1=NC=NCN1C  38 ± 1  -5 ± 1
CC1=C=C(C)C(C)CC1=O>>CC1=C=C(C)C(C)C=C1O  70 ± 1  15 ± 1